Addition, calculated (gas phase, no zero-point energy; relative to the pair in contact; ±2 kJ/mol)

barrier in kJ/mol
- C=[OH+].C[Si](C)(C)[SiH2]Cl → C[Si](C)(C)[SiH2][Cl+]CO: 38
- C=[O+]C.CC#C[SiH2]Cl → C/[O+]=C/C(C)=C/[SiH2]Cl: 57
- O=[N+]=O.O[SiH2]Cl → O=[NH+]O[SiH](O)Cl: 57
- CC#[O+].ClC[SiH2]Cl → C/C=[O+]/[SiH](Cl)CCl: 57
- C=[NH2+].[SiH3][SiH2]Cl → C[NH2+][SiH2][SiH2]Cl: 75
- C[C+](C)C.Cl[SiH2]Br → CC(C)C[Br+][SiH2]Cl: 77
- C=[NH2+].Cl[SiH2]Br → C[NH2+][SiH](Cl)Br: 84
- C=CC[SiH2]Cl.C=[NH2+] → C=CC[SiH](Cl)[NH2+]C: 89
- C=[NH2+].Cl[SiH2]C1CO1 → C[NH2+][Si@H](Cl)[C@@H]1CO1: 89
- C=[OH+].FC(F)[SiH2]Cl → C[OH+]C(F)(F)[SiH2]Cl: 90
- C=C(C)[SiH2]Cl.C=[NH2+] → C=[NH+]C(C)(C)[SiH2]Cl: 108
- CC#[O+].FC(F)[SiH2]Cl → C/C=[O+]/[SiH](Cl)C(F)F: 110